Isomers, calculated energies in kcal/mol (electronic energies, gas phase; best shapes found)

CC1(C)CC(=O)OP1 < CC1(C)CC(=O)P1O < CC1(C)C=C(O)OP1 < CC1(C)C(C=O)P1O < CC(C)(C=C=O)PO
0.0, 20.1 ± 0.6, 22.0 ± 0.6, 23.3 ± 0.6, 29.1 ± 0.6

C/C(F)=C1/C(O)CC(=N)N1O < C/C(F)=C1/[C@@H](O)C[C@@]2(N)ON12 < C/C(F)=C1/C(O)C=C(N)N1O < C[C@@H](F)[C@@]12O[C@@H]1C=C(N)N2O < C/C(F)=C1/[C@@H]2C[C@@](N)(O2)N1O < C/C(F)=C1/C(O)C=C([NH-])[NH+]1O < C=C(F)[C@]12[C@H]([C@@H](N)N1O)[C@@H]2O
0.0, 6.1 ± 0.8, 10.0 ± 0.8, 19.2 ± 0.8, 25.9 ± 0.8, 41.1 ± 0.8, 42.5 ± 0.8

CC1=C(C)CC(C)NC1 < C/C=C/C(C)=C(/C)CN < C=CC/C(C)=C(/C)CN
0.0, 15.3 ± 0.7, 21.1 ± 0.6

COC(=O)CN(C)[N+](=O)[O-] < C/N=[N+](\[O-])OCC(=O)OC < COC(=O)C/N=[N+](\[O-])OC
0.0, 14.4 ± 0.7, 14.6 ± 0.7

O/N=C1/OCNC1=S < O/N=C\OCN=C=S < O=NC1OCNC1=S < O=NC1OCN=C1S < C1NC2SON=C2O1 < O=NC1=C(S)NCO1 < C=NC(=S)C(O)N=O < ON1SC2=NCOC21
0.0, 8.9 ± 0.6, 17.1 ± 0.6, 22.4 ± 0.6, 24.1 ± 0.6, 28.3 ± 0.6, 32.5 ± 0.6, 41.6 ± 0.6

CN(C)C[S-] < [CH2-]SN(C)C < CN(C)[CH-]S
0.0, 39.2 ± 0.3, 43.5 ± 0.3